Lowest calculated barriers found (gas phase, no zero-point energy; relative to separate molecules; products apart, ions in contact; closed-shell steps only)

product, reaction energy, barrier (kcal/mol)

# CC1CN1OCBS
CC1C[NH+]1O/C=[BH-]\S	42.5 ± 0.6	50.4 ± 0.6  ([1,3] hydrogen shift)
C=CCNOCBS	-3.9 ± 0.6	59.8 ± 0.6
CC1=NC1.OCBS	-8.3 ± 0.6	66.3 ± 0.6

# CC1=NN(S)CON1
CC1=[NH+]OCN([S-])N1	21.8 ± 0.6	33.2 ± 0.6  ([1,3] hydrogen shift)
[CH]N(S)/N=C(/C)NO	46.0 ± 0.6	63.5 ± 0.6
CC1=N[N+](S)=CO[N-]1.[H][H]	41.9 ± 0.6	77.7 ± 0.6  (loss of hydrogen)

# CC(=O)[N+]#C[Si](C)(C)C
CC(C)=[O+][Si](C)(C)C#N	-21.9 ± 0.6	43.8 ± 0.6
CC1=NC(C)=[O+][Si]1(C)C	-25.5 ± 0.7	48.0 ± 0.7
C/C(=N\C#[O+])[Si](C)(C)C	14.5 ± 0.7	90.3 ± 0.6  ([1,3] shift of a group)
C[Si](C)(C)[N+]1=CCC1=O	-5.2 ± 0.7	96.8 ± 0.7
C=C1[NH+]=C([Si](C)(C)C)O1	24.9 ± 0.6	101.3 ± 0.7

# CC(C)(C)SC(C)(C)[SiH3]
CC(C)[SiH2]SC(C)(C)C	-26.5 ± 0.6	57.4 ± 0.6
C=C(C)C.CC(C)([SiH3])S	18.4 ± 0.6	61.8 ± 0.7
C=C(C)[SiH3].CC(C)(C)S	17.8 ± 0.6	63.9 ± 0.7
CC1(C)C[SiH2]C(C)(C)S1.[H][H]	6.6 ± 0.6	77.6 ± 0.6  (loss of hydrogen)
CC(C)CSC(C)(C)[SiH3]	-1.6 ± 0.6	84.2 ± 0.6

# C[C@H]1C=C(Cl)[C@@H](N)C1
C[C@@H]1CC=C(Cl)[C@@H]1N	1.2 ± 0.6	74.4 ± 2.1  ([1,3] shift of a group)
CC1C=CC(=N)C1.Cl	8.1 ± 0.6	76.7 ± 2.1  (loss of hydrogen chloride)
C[C@@H]1C[C@@H]2N[C@]2(Cl)C1	11.8 ± 0.6	81.0 ± 0.6
CC(/C=C/Cl)CC=N	16.1 ± 0.6	83.7 ± 0.6
CC1C=CC(=[NH2+])C1.[Cl-]	-1.4 ± 0.6	101.4 ± 2.1  (loss of chloride)
CC(C)/C=C(/Cl)C=N	11.9 ± 0.6	102.2 ± 0.6

# CSC(Br)=C=S.S=C(Br)C1=CNO1
C[S+]1C(Br)=C([S-])C2NOC21C(=S)Br	-12.9 ± 0.9	16.3 ± 2.2  ([3+2] cycloaddition)

# C[C@H]1CSN[C@](C)(F)S1
CC1=NSCC(C)S1.F	4.2 ± 0.6	34.9 ± 0.6  (loss of hydrogen fluoride)
C/C(F)=N/SCC(C)S	7.7 ± 0.7	50.2 ± 0.6
C/C=C/SNC(C)(F)S	18.0 ± 0.7	74.6 ± 0.6
C=C(F)SC(C)CSN	21.8 ± 0.6	80.6 ± 0.7
C=C(C)SC(C)(F)NS	22.0 ± 0.7	87.4 ± 0.7
CC[C@@H]1SN[C@](C)(F)S1	1.0 ± 0.6	91.0 ± 0.7

# CC[Si@H](C)[C@H](C)Cl
CC[Si](C)(Cl)CC	-41.1 ± 0.5	49.3 ± 0.5
CC[SiH](Cl)C(C)C	-28.5 ± 0.5	55.4 ± 0.5
C=C[SiH](C)CC.Cl	20.0 ± 0.5	56.6 ± 0.5  (loss of hydrogen chloride)
C/C=[Si](/C)CC.Cl	39.4 ± 0.5	74.9 ± 2.1  (loss of hydrogen chloride)
CC(Cl)[Si]1(C)CC1.[H][H]	45.8 ± 0.5	92.8 ± 0.5  (loss of hydrogen)
C=[SiH]C(C)Cl.CC	53.6 ± 0.5	94.7 ± 0.5  (loss of ethane)
C/[SiH]=C(/C)Cl.CC	49.6 ± 0.5	95.0 ± 0.5  (loss of ethane)
C/C=[SiH]/C.CCCl	50.6 ± 0.5	95.7 ± 0.5

# CC[C@H]1PN=C[C@@H]1C
CC[C@H]1P=[NH+][CH-][C@@H]1C	16.4 ± 0.6	53.9 ± 0.6  ([1,2] hydrogen shift)
C.CCC1C=CN=P1	17.1 ± 0.6	70.3 ± 0.6  (loss of methane)
C/C=C/C(C)CN=P	27.3 ± 0.6	76.1 ± 2.1

# CCC(=C(\C)F)/C(S)=C\O
CC/C(=C(\S)C=O)C(C)F	-5.8 ± 0.7	34.0 ± 0.7  ([1,5] hydrogen shift)
CC/C(C(=S)CO)=C(\C)F	-0.4 ± 0.7	61.3 ± 0.7  ([1,3] hydrogen shift)
CC[C@]1([C@@H](C)F)S/C1=C/O	9.7 ± 0.7	66.3 ± 2.1

# BC(O)C#C.O=NNCCO
B/C(=C/NCCO)C(O)N=O	-54.0 ± 0.8	41.0 ± 0.8
BC(O)C(=C)OCCNN=O	-35.3 ± 0.8	51.7 ± 0.8  (addition)

# CO[C@H](B(C)C)[C@H](C)C(=N)S
CO[C@H](B(C)C)[C@H](C)C(N)=S	-11.9 ± 0.8	29.6 ± 0.8  ([1,3] hydrogen shift)
CO[C@H](B(C)C)[C@H](C)C#N.S	6.2 ± 0.8	51.8 ± 0.8  (loss of hydrogen sulfide)
CCC(OC)B(C)C.N=C=S	6.9 ± 0.8	80.9 ± 0.8
COC(B(C)C)/C(C)=C(\N)S	1.7 ± 0.8	87.3 ± 0.8  ([1,3] hydrogen shift)